Calculated relative energies of isomers, kJ/mol (gas phase, electronic energies; best shapes found)

isomer,energy
C/N=C/CN,0
CN/C=C/N,17 ± 2
CNC1CN1,70 ± 1
[CH2-]/[NH+]=C/CN,138 ± 2

isomer,energy
NC(=O)CCCCOP(=O)(O)O,0
N=C(O)CCCCOP(=O)(O)O,68 ± 4
NC(=O)CCCC[OH+]P(=O)([O-])O,100 ± 4
N/C(O)=C/CCCOP(=O)(O)O,105 ± 4
NC(=O)CC1CCOP1(O)(O)O,118 ± 4
NC(=O)CCCCOP(=O)([O-])[OH2+],153 ± 4

isomer,energy
C#CCC1CCCC=N1,0
C#CC[C@@H]1N=CC[C@@H]1C,1 ± 3
C#C/C=C\NCCC=C,84 ± 3
C#CC/C=N/CCC=C,96 ± 3
C#CCC(CC=C)N=C,101 ± 3

isomer,energy
CC(=N)NCS,0
C/C(N)=N\CS,3 ± 2
C=NC(C)(N)S,52 ± 2
C/C(N)=[NH+]\C[S-],86 ± 2